Calculated reactions, lowest barriers found (electronic energies, gas phase; products apart; closed-shell steps only; machine-learned potential)

OB(O)[C@H]1N[C@H]1c1ccco1
* O[B-](O)=C/[NH+]=C/c1ccco1, ΔE 7 ± 1 kcal/mol, barrier 47 ± 2 kcal/mol
* OB(O)C1N/C1=C1\C=CCO1, ΔE 28 ± 1 kcal/mol, barrier 99 ± 1 kcal/mol

---

Cc1ccc([C@H]2N[C@H]2C)cc1
* C/C=[NH+]\[CH-]c1ccc(C)cc1, ΔE 16 ± 1 kcal/mol, barrier 42 ± 1 kcal/mol
* CC(=N)Cc1ccc(C)cc1, ΔE -18 ± 1 kcal/mol, barrier 59 ± 2 kcal/mol

---

C=C(C)[C@H]1N[C@H]1C#CC
* C=C(C)[CH-]/[NH+]=C\C#CC, ΔE 7 ± 1 kcal/mol, barrier 36 ± 2 kcal/mol
* C=C(C)/C(N)=C\C#CC, ΔE -20 ± 1 kcal/mol, barrier 60 ± 2 kcal/mol

---

O=C[C@H]1N[C@@H]1c1cccs1
* [O-]/C=C\[NH+]=C\c1cccs1, ΔE 0 ± 1 kcal/mol, barrier 30 ± 2 kcal/mol
* [O-]/C=C/[NH+]=C\c1cccs1, ΔE 5 ± 1 kcal/mol, barrier 39 ± 1 kcal/mol
* O=CC/N=C/c1cccs1, ΔE -9 ± 1 kcal/mol, barrier 70 ± 1 kcal/mol

---

C#CC[C@H]1N[C@@H]1CC=C
* C#CCC1C=N1.C=CC, ΔE 33 ± 1 kcal/mol, barrier 56 ± 1 kcal/mol
* C#C/C=C/C(N)CC=C, ΔE -12 ± 1 kcal/mol, barrier 62 ± 1 kcal/mol
* C#CCC1[NH2+][C-]1CC=C, ΔE 50 ± 1 kcal/mol, barrier 64 ± 1 kcal/mol
* C#CC/C=N/CCC=C, ΔE -10 ± 1 kcal/mol, barrier 69 ± 1 kcal/mol
* C#CCC/N=C/CC=C, ΔE -11 ± 1 kcal/mol, barrier 70 ± 1 kcal/mol
* C#CCC(N)/C=C/C=C, ΔE -15 ± 1 kcal/mol, barrier 80 ± 2 kcal/mol
* C#CCC1=CN1.C=CC, ΔE 64 ± 1 kcal/mol, barrier 82 ± 1 kcal/mol
* C=C=C.C=CCC1=CN1, ΔE 63 ± 1 kcal/mol, barrier 84 ± 1 kcal/mol
* C[C@H]1C=C=C[C@H]2N[C@@H]2C1, ΔE 21 ± 1 kcal/mol, barrier 86 ± 1 kcal/mol

---

C=C(C)[C@H]1N[C@H]1S
* CC(C)=CNC=S, ΔE -28 ± 1 kcal/mol, barrier 24 ± 1 kcal/mol
* C=C(C)C(N)C=S, ΔE -11 ± 1 kcal/mol, barrier 34 ± 1 kcal/mol
* C=C(C)C1C=N1.S, ΔE 27 ± 1 kcal/mol, barrier 69 ± 1 kcal/mol